Easiest reactions found, calculated (electronic energies, gas phase; products apart; closed-shell steps only)

From C/N=N/COCOC
→ C=NNC.COC=O: barrier 48.4 ± 0.6 kcal/mol; ΔE -8.7 ± 0.6 kcal/mol
→ CN/N=C/OCOC: barrier 64.7 ± 0.6 kcal/mol; ΔE -3.3 ± 0.6 kcal/mol
→ C=NN=C.COCO: barrier 82.3 ± 0.6 kcal/mol; ΔE +11.7 ± 0.6 kcal/mol
→ C=N/N=C/OCOC.[H][H]: barrier 88.4 ± 0.6 kcal/mol; ΔE +21.0 ± 0.6 kcal/mol
From CC[C@H](OC)[C@H]1BO1
→ B=O.C=C(CC)OC: barrier 39.4 ± 0.6 kcal/mol; ΔE -19.5 ± 0.6 kcal/mol
From C#CC(C)C(C)(C)N
→ C#CC(C)=C(C)C.N: barrier 65.6 ± 0.6 kcal/mol; ΔE +12.2 ± 0.6 kcal/mol
→ C=C1NC(C)(C)C1C: barrier 73.7 ± 0.6 kcal/mol; ΔE -11.1 ± 0.6 kcal/mol
→ C.C#CC(C)C(C)=N: barrier 85.4 ± 2.1 kcal/mol; ΔE +14.6 ± 0.6 kcal/mol
→ C#CCC.CC(C)=N: barrier 95.5 ± 0.6 kcal/mol; ΔE +16.4 ± 0.6 kcal/mol